Computed barriers and reaction energies (gas phase, no zero-point energy; reactants and products apart; closed-shell steps only)

CC[C:3]1=C([SH:4])C1.CON(C)[CH:1]=[O:2] → CC[C@:3]1([C@H:1](N(C)OC)[OH:2])CC1=[S:4] (addition): broken S4-H5; formed C1-C3, O2-H5; ΔE -18 ± 1 kcal/mol   barrier 23 ± 1 kcal/mol

CCC1=C([SH:3])C1.CO[N:1](C)[CH:2]=O → CCC1=C([S:3][CH:2]=O)C1.CO[NH:1]C (exchange): broken N1-C2, S3-H4; formed N1-H4, C2-S3; ΔE 7 ± 1 kcal/mol   barrier 27 ± 1 kcal/mol

---

C/C(F)=C(/S)[CH:1]([Br:2])[CH2:3]O → C/C(F)=C(S)\[CH:1]=[CH:3]\O.[BrH:2] (loss of hydrogen bromide): broken C1-Br2, C3-H4; formed Br2-H4; ΔE 16 ± 1 kcal/mol   barrier 46 ± 1 kcal/mol

C/[C:1](F)=C(/S)[CH:2](Br)[CH2:3][OH:4] → C[CH:1](F)/C(S)=[CH:2]/Br.[CH2:3]=[O:4] (loss of formaldehyde): broken C2-C3, O4-H5; formed C1-H5; ΔE 23 ± 1 kcal/mol   barrier 48 ± 1 kcal/mol

C/[C:1](F)=C(/S)[CH:2](Br)[CH2:3][OH:4] → C[CH:1](F)/C(S)=[CH:2]\Br.[CH2:3]=[O:4] (loss of formaldehyde): broken C2-C3, O4-H5; formed C1-H5; ΔE 23 ± 1 kcal/mol   barrier 54 ± 1 kcal/mol

C/C(F)=C(/S)[CH:1](Br)[CH2:2][OH:3] → C/C(F)=C(/S)[C:1](Br)=[CH2:2].[OH2:3] (loss of water): broken C1-H4, C2-O3; formed O3-H4; ΔE 14 ± 1 kcal/mol   barrier 71 ± 1 kcal/mol

OCC(Br)/C(S)=[C:2](\[CH3:1])[F:3] → OCC(Br)C(S)=[C:2]=[CH2:1].[FH:3] (loss of hydrogen fluoride): broken C1-H4, C2-F3; formed F3-H4; ΔE 27 ± 1 kcal/mol   barrier 74 ± 1 kcal/mol

OCC(Br)/C(=C(/F)[CH3:1])[SH:2] → OCC(Br)C(C(F)=[CH2:1])=[S:2].[H:3][H:4] (loss of hydrogen): broken C1-H3, S2-H4; formed H3-H4; ΔE 36 ± 1 kcal/mol   barrier 77 ± 1 kcal/mol

---

C/C(=[CH:3]\C)[NH:4]P.NOC(O)[CH:1]=[O:2] → C/C([C@@H:3](C)[C@H:1]([C@H](O)ON)[OH:2])=[N:4]\P (addition): broken N4-H5; formed C1-C3, O2-H5; ΔE -18 ± 1 kcal/mol   barrier 17 ± 1 kcal/mol

C/C(=[CH:3]\C)[NH:4]P.NOC(O)[CH:1]=[O:2] → C/C([C@H:3](C)[C@H:1]([C@H](O)ON)[OH:2])=[N:4]/P (addition): broken N4-H5; formed C1-C3, O2-H5; ΔE -20 ± 1 kcal/mol   barrier 32 ± 1 kcal/mol

C/C(=[CH:3]\C)[NH:4]P.NOC(O)[CH:1]=[O:2] → C/C([C@H:3](C)[O:2][CH2:1][C@H](O)ON)=[N:4]/P (addition): broken N4-H5; formed C1-H5, O2-C3; ΔE -9 ± 1 kcal/mol   barrier 50 ± 1 kcal/mol

C/[CH:2]=[C:3](\C)NP.O=CC(O)O[NH2:1] → C[C@@H:2]([NH:1]O[C@@H](O)C=O)[C@@H:3](C)NP (addition): broken N1-H4; formed N1-C2, H4-C3; ΔE -14 ± 1 kcal/mol   barrier 74 ± 1 kcal/mol

---

C=C(CN)[C:1]#C[CH2:2][N:3]=[NH:4] → C=C(CN)[CH:1]=C=[CH2:2].[N:3]#[N:4] (loss of nitrogen): broken C2-N3, N4-H5; formed C1-H5; ΔE -56 ± 1 kcal/mol   barrier 11 ± 1 kcal/mol

N=N[CH2:2]C#CC(CN)=[CH2:1] → N=N[CH:2]=C=C=C(CN)[CH3:1] ([1,5] hydrogen shift): broken C2-H3; formed C1-H3; ΔE 4 ± 1 kcal/mol   barrier 73 ± 1 kcal/mol

---

C=C1CC(=[CH2:1])[NH:2]N1C → C=C1CC([CH3:1])=[N:2]N1C ([1,3] hydrogen shift): broken N2-H3; formed C1-H3; ΔE -19 ± 1 kcal/mol   barrier 58 ± 1 kcal/mol

C=C1CC(=[CH2:1])N(C)[NH:2]1 → C=C1CC([CH3:1])=[N+](C)[N-:2]1 ([1,4] hydrogen shift): broken N2-H3; formed C1-H3; ΔE 3 ± 1 kcal/mol   barrier 73 ± 1 kcal/mol

---

F/C(Br)=C/C[OH:3].O=[C:1]1C(F)[PH:2]1 → O=[C:1](C(F)[PH2:2])[O:3]C/C=C(/F)Br (two become one): broken C1-P2, O3-H4; formed C1-O3, P2-H4; ΔE -51 ± 1 kcal/mol   barrier 15 ± 1 kcal/mol

O=C1C(F)[PH:1]1.OC/[CH:2]=[C:3](/F)Br → O=C1[C@H](F)[P:1]1[C@@:3](F)(Br)[CH2:2]CO (addition): broken P1-H4; formed P1-C3, H4-C2; ΔE -25 ± 1 kcal/mol   barrier 35 ± 2 kcal/mol

F[CH:2]1PC1=[O:1].OC/[CH:3]=[C:4](/F)Br → OC[C@@H:3]([O:1]C1=[PH]=[C:2]1F)[C@H:4](F)Br (addition): broken C2-H5; formed O1-C3, H5-C4; ΔE 0 ± 1 kcal/mol   barrier 51 ± 1 kcal/mol